Easiest reactions found, calculated (electronic energies, gas phase; reactants and products apart; closed-shell steps only; machine-learned potential)

C=C(S)CC=N.O=C1CPCN1
* C=C(S)CC(N)OC1=CPCN1, barrier 32.0 ± 0.8 kcal/mol; ΔE = 7.6 ± 0.8 kcal/mol  (addition)
CPCCS.FC1=COC1
* CPCCSC1(F)COC1, barrier 49.1 ± 2.1 kcal/mol; ΔE = -34.7 ± 0.7 kcal/mol  (addition)
* CPCCS/C=C(/F)CO, barrier 56.3 ± 0.7 kcal/mol; ΔE = -45.7 ± 0.7 kcal/mol
CN(C)C.[SiH3]Cl
* CN(C)CCl.[SiH4], barrier 56.9 ± 0.4 kcal/mol; ΔE = 29.6 ± 0.4 kcal/mol
* CN(C)C[SiH2]Cl.[H][H], barrier 64.0 ± 0.4 kcal/mol; ΔE = 6.1 ± 0.4 kcal/mol
* C.CN(C)[SiH2]Cl, barrier 69.9 ± 0.4 kcal/mol; ΔE = -32.6 ± 0.4 kcal/mol
* CN(C)Cl.C[SiH3], barrier 92.1 ± 0.5 kcal/mol; ΔE = 43.4 ± 0.4 kcal/mol
CP(C)[SiH2]Cl.CS
* CS[SiH](Cl)P(C)C.[H][H], barrier 43.7 ± 0.5 kcal/mol; ΔE = -12.4 ± 0.5 kcal/mol
* C.CSP(C)[SiH2]Cl, barrier 60.5 ± 0.5 kcal/mol; ΔE = -13.4 ± 0.5 kcal/mol
O[Si@H]1CC[C@H](S)C1
* C[C@@H]1CC[Si@H](O)S1, barrier 63.8 ± 0.5 kcal/mol; ΔE = -22.2 ± 0.5 kcal/mol
* CCC(S)C[SiH]=O, barrier 63.8 ± 0.5 kcal/mol; ΔE = 34.4 ± 0.5 kcal/mol
* CC(S)CC[SiH]=O, barrier 65.7 ± 0.5 kcal/mol; ΔE = 33.6 ± 0.5 kcal/mol
* C[SiH](O)CCC=S, barrier 74.0 ± 0.5 kcal/mol; ΔE = 11.8 ± 0.5 kcal/mol
* CC[SiH](O)CC=S, barrier 74.4 ± 0.5 kcal/mol; ΔE = 10.3 ± 0.5 kcal/mol
* O.SC1CC=[SiH]C1, barrier 79.0 ± 0.5 kcal/mol; ΔE = 77.8 ± 0.5 kcal/mol  (loss of water)
* O[SiH]1CCC(=S)C1.[H][H], barrier 79.7 ± 0.5 kcal/mol; ΔE = 30.2 ± 0.5 kcal/mol  (loss of hydrogen)
CC(C)(CF)C1(C)CO1
* CC(C=O)C(C)(C)CF, barrier 59.3 ± 2.1 kcal/mol; ΔE = -17.8 ± 0.6 kcal/mol
* C=C(CO)C(C)(C)CF, barrier 60.0 ± 0.6 kcal/mol; ΔE = -4.9 ± 0.6 kcal/mol
C#N.[SiH3][SiH2]Cl
* [SiH3][SiH2]/N=C\Cl, barrier 35.7 ± 0.4 kcal/mol; ΔE = 6.9 ± 0.4 kcal/mol
* C=N[SiH]([SiH3])Cl, barrier 50.9 ± 0.4 kcal/mol; ΔE = -24.7 ± 0.3 kcal/mol  (addition)
* [CH]N[SiH]([SiH3])Cl, barrier 59.3 ± 0.4 kcal/mol; ΔE = 11.6 ± 0.3 kcal/mol  (addition)
* N#C[SiH2][SiH2]Cl.[H][H], barrier 60.1 ± 0.4 kcal/mol; ΔE = -4.2 ± 0.3 kcal/mol
* N#C[SiH]([SiH3])Cl.[H][H], barrier 62.5 ± 0.4 kcal/mol; ΔE = -4.1 ± 0.3 kcal/mol
BC.C=C(C)[SiH2]Cl
* BC(C)(CC)[SiH2]Cl, barrier 14.4 ± 0.5 kcal/mol; ΔE = -21.4 ± 0.5 kcal/mol
* BCC(C)(C)[SiH2]Cl, barrier 17.1 ± 0.5 kcal/mol; ΔE = -21.1 ± 0.5 kcal/mol
* B/C=C(/C)[SiH2]Cl.C, barrier 26.7 ± 0.5 kcal/mol; ΔE = -4.6 ± 0.5 kcal/mol
* BCC(=C)[SiH2]Cl.C, barrier 31.9 ± 0.5 kcal/mol; ΔE = -2.3 ± 0.5 kcal/mol
Cl[SiH2]c1ccc(Cl)cc1.O
* Cl.O[SiH2]c1ccc(Cl)cc1, barrier 20.3 ± 0.7 kcal/mol; ΔE = 1.8 ± 0.7 kcal/mol
* O[SiH](Cl)c1ccc(Cl)cc1.[H][H], barrier 34.9 ± 0.7 kcal/mol; ΔE = -21.8 ± 0.7 kcal/mol
* Clc1ccccc1.O[SiH2]Cl, barrier 36.7 ± 0.7 kcal/mol; ΔE = -23.0 ± 0.7 kcal/mol
* O[SiH2]C1(Cl)C=CC(Cl)=CC1, barrier 52.6 ± 0.7 kcal/mol; ΔE = 18.2 ± 0.7 kcal/mol
* OC1CC(Cl)=CC=C1[SiH2]Cl, barrier 70.8 ± 0.7 kcal/mol; ΔE = 17.9 ± 0.7 kcal/mol  (addition)
* OC1(Cl)C=CC([SiH2]Cl)=CC1, barrier 72.3 ± 0.7 kcal/mol; ΔE = 16.1 ± 0.7 kcal/mol  (addition)
* OC1CC([SiH2]Cl)=CC=C1Cl, barrier 72.6 ± 0.7 kcal/mol; ΔE = 18.8 ± 0.7 kcal/mol  (addition)
CC(S)(CN)CS
* C=C(CN)CS.S, barrier 62.1 ± 0.5 kcal/mol; ΔE = 22.0 ± 0.5 kcal/mol  (loss of hydrogen sulfide)
* C/C(=C\N)CS.S, barrier 65.8 ± 0.5 kcal/mol; ΔE = 16.1 ± 0.5 kcal/mol  (loss of hydrogen sulfide)
* C/C(=C\S)CN.S, barrier 67.8 ± 0.5 kcal/mol; ΔE = 19.9 ± 0.5 kcal/mol  (loss of hydrogen sulfide)
* CC(=S)CS.CN, barrier 71.0 ± 0.5 kcal/mol; ΔE = 21.7 ± 0.5 kcal/mol  (loss of methylamine)
* C.NCC(=S)CS, barrier 75.7 ± 0.5 kcal/mol; ΔE = 18.1 ± 0.5 kcal/mol  (loss of methane)
* C=S.CC(S)CN, barrier 81.0 ± 0.5 kcal/mol; ΔE = 28.0 ± 0.5 kcal/mol
* CC(CN)C(S)S, barrier 87.6 ± 0.5 kcal/mol; ΔE = 2.2 ± 0.5 kcal/mol
* CCC(S)(S)CN, barrier 88.9 ± 0.5 kcal/mol; ΔE = 1.7 ± 0.5 kcal/mol
C=CN(C)C.CC(=O)C[SiH2]Cl
* CC(=O)C[SiH](Cl)CCN(C)C, barrier 27.1 ± 0.8 kcal/mol; ΔE = -30.1 ± 0.8 kcal/mol  (addition)
* C=C.CC(=O)C[SiH](Cl)N(C)C, barrier 51.6 ± 0.8 kcal/mol; ΔE = -22.8 ± 0.8 kcal/mol
* C.C=CN(C)[SiH](Cl)CC(C)=O, barrier 75.0 ± 0.8 kcal/mol; ΔE = -34.0 ± 0.8 kcal/mol
COC1=CCN=C1C
* COC1=C(C)N=CC1, barrier 36.2 ± 0.6 kcal/mol; ΔE = 8.1 ± 0.6 kcal/mol  ([1,5] hydrogen shift)
* COc1cc[nH]c1C, barrier 39.0 ± 0.6 kcal/mol; ΔE = -5.4 ± 0.6 kcal/mol  ([1,5] hydrogen shift)
* C=C1NCC=C1OC, barrier 74.9 ± 0.6 kcal/mol; ΔE = 9.7 ± 0.6 kcal/mol  ([1,3] hydrogen shift)